Isomers, calculated energies in kJ/mol (gas phase, electronic energies; best shapes found)

isomer,energy
CSC1(C)CCC1=O,0
C=C/C(O)=C(\C)SC,20 ± 2
CSC(C)CC=C=O,23 ± 2
CSC1(C)CC=C1O,60 ± 2

isomer,energy
CC(C)P(F)F,0
CC(F)CPF,144 ± 2
CC(C)(F)PF,149 ± 2

isomer,energy
C/C(N)=C(\S)[Si](C)(C)C,0
CC(N)C(=S)[Si](C)(C)C,24 ± 3
C[C@H]1N[C@]1(S)[Si](C)(C)C,76 ± 3

isomer,energy
C=C/C(N)=C/F,0
NC1=CCC1F,25 ± 2
N=C=CCCF,34 ± 2
NC1=CC1CF,132 ± 2

isomer,energy
C=C/C(=N/N)OC#CN,0
NC#COC1=CCN1N,111 ± 3
N=C[C]OC1=CCN1N,211 ± 3

isomer,energy
C=C(C)CC[C@]1(CN)S[C@@H]1C,0
C=C(C)CCC(=S)C(C)CN,13 ± 3
C=C(C)CC/C(CN)=C(\C)S,22 ± 3
C=C(C)C/C=C(/CN)C(C)S,34 ± 3
C=CC(S)(CN)CCC(=C)C,36 ± 3

isomer,energy
CCC1OB(C)CC1=O,0
CCC1(C)OBCC1=O,33 ± 3
CCC1=C(O)CB(C)O1,53 ± 3
CCC1=[O+][BH-](C)C=C1O,156 ± 3
CCC1=[O+][BH-](C)CC1=O,168 ± 3
C/C=C1/[OH+][BH-](C)CC1=O,228 ± 3
CC/C=[O+]/[BH-](C)C=C=O,239 ± 3

isomer,energy
C/N=C/C(=O)C(C)C,0
C=N/C=C(\O)CCC,23 ± 2
C=CC/C(O)=C/NC,70 ± 2
C/N=C/[C@]1(O)C[C@@H]1C,76 ± 2
CN=C=C(O)C(C)C,108 ± 2
CCCC(O)=C=NC,115 ± 2

isomer,energy
C=C1[SiH2]COC1=O,0
CC1=[SiH]COC1=O,60 ± 2
CC(=C=O)[SiH2]C=O,63 ± 2
C=C=C1OC[SiH2]O1,85 ± 2
C=C(C=O)[SiH2]C=O,86 ± 2
C=C=[SiH]COC=O,200 ± 2
C=C1[SiH-]COC1=[OH+],219 ± 2
C=C(C#[O+])[SiH-]CO,280 ± 9

isomer,energy
C/C=C(\N)C(C)(CC)[SiH2]Br,0
CC/C(C[SiH3])=C(\N)C(C)Br,129 ± 3
CC[C@](C)([SiH3])C(=N)[C@H](C)Br,138 ± 3
CCC(C)([SiH3])/C(N)=C(/C)Br,173 ± 3
CC[C@](C)([SiH2-])C(=[NH2+])[C@H](C)Br,239 ± 3